Calculated reaction energies (gas phase, no zero-point energy; reactants and products apart; closed-shell steps only; ±0.6 kcal/mol)

reactant: Cl[C:2]1(C(Br)=[CH2:1])[SiH2]C[N:3]1[NH2:4]
product: Cl/[C:2]([SiH2]C[N:3]=[NH:4])=C(/Br)[CH3:1]
bonds: broken C2–N3, N4–H5; formed C1–H5
reaction energy: -9.8 kcal/mol

reactant: N[N:3]1C[SiH2][C:2]1(Cl)C(Br)=[CH2:1]
product: N[N:3]1C[SiH2][C:2](Cl)=C(Br)[CH2:1]1
bonds: broken C2–N3; formed C1–N3
reaction energy: -15.9 kcal/mol

reactant: C=C(Br)C1(Cl)[SiH2][CH2:1][N:2]1[NH2:3]
product: C=C(Br)C1(Cl)[SiH2][CH:1]=[N:2]1.[NH3:3]
bonds: broken C1–H4, N2–N3; formed N3–H4
reaction energy: -1.8 kcal/mol

reactant: C[C:2](C)=[C:3](C)O.NC(CCBr)[SH:1]
product: C[C:2](C)([S:1][C@@H](N)CCBr)[C@H:3](C)O
bonds: broken S1–H4; formed S1–C2, H4–C3
reaction energy: -17.0 kcal/mol

reactant: C[C@H]1C[N:3]=[CH:2][C@@H]1[C@@H](C)[SH:1]
product: C[C@H]1C[NH:3][C@H:2]2[C@@H]1[C@@H](C)[S:1]2
bonds: broken S1–H4; formed S1–C2, N3–H4
reaction energy: +1.6 kcal/mol

reactant: C[C@H]1CN=C[C@@H:3]1[C@@H:1](C)[SH:2]
product: CC1CN=C/[C:3]1=[CH:1]\C.[SH2:2]
bonds: broken C1–S2, C3–H4; formed S2–H4
reaction energy: +17.2 kcal/mol

reactant: C[C@H]1CN=C[C@@H:3]1[C@@H:1](C)[SH:2]
product: CC1CN=C[CH2:3]1.C[CH:1]=[S:2]
bonds: broken C1–C3, S2–H4; formed C3–H4
reaction energy: +23.4 kcal/mol

reactant: CN/C(=C\N)C(=[NH:1])[SH:2]
product: CN/C(=C\N)C([NH2:1])=[S:2]
bonds: broken S2–H3; formed N1–H3
reaction energy: -14.0 kcal/mol

reactant: CN/[C:1](C(=N)[SH:3])=[CH:2]\N
product: CN[C:1]1([CH2:2]N)C(=N)[S:3]1
bonds: broken S3–H4; formed C1–S3, C2–H4
reaction energy: +6.7 kcal/mol

reactant: CN/C(=C\N)[C:1](=[NH:2])[SH:3]
product: CN/C(=C\N)[C:1]#[N:2].[SH2:3]
bonds: broken C1–S3, N2–H4; formed S3–H4
reaction energy: +5.3 kcal/mol

reactant: O=CN1OC[CH:2]=C1N=[CH2:1]
product: O=CN1OC[CH:2]2C1=N[CH2:1]2
bonds: formed C1–C2
reaction energy: +16.5 kcal/mol

reactant: C=NC1=[CH:1][CH2:2][O:3][N:4]1C=O
product: C=N/C([CH2:1][CH:2]=[O:3])=[N:4]/C=O
bonds: broken C2–H5, O3–N4; formed C1–H5
reaction energy: -38.5 kcal/mol

reactant: C=NC1=C[CH2:1]O[N:2]1[CH:3]=O
product: C=Nc1c[cH:1]o[n:2]1.O=[CH2:3]
bonds: broken C1–H4, N2–C3; formed C3–H4
reaction energy: +2.3 kcal/mol

reactant: C=N[C:1]1=C[CH2:2]ON1[CH:3]=[O:4]
product: C=N[C@:1]12C=[CH:2]ON1[C@H:3]2[OH:4]
bonds: broken C2–H5; formed C1–C3, O4–H5
reaction energy: +19.5 kcal/mol

reactant: O=C1N2OC2[CH2:3]1.OC(N=[CH2:1])=[S:2]
product: O=C1N2O[C@@H]2[C@H:3]1[CH2:1]/N=C(/O)[SH:2]
bonds: broken C3–H4; formed C1–C3, S2–H4
reaction energy: -13.4 kcal/mol

reactant: O=C1N2OC2[CH2:3]1.OC(N=[CH2:1])=[S:2]
product: O=C1N2O[C@@H]2[C@H:3]1[S:2]/C(O)=N\[CH3:1]
bonds: broken C3–H4; formed C1–H4, S2–C3
reaction energy: -7.1 kcal/mol